Calculated relative energies of isomers, kJ/mol (gas phase, no zero-point energy; best shapes found)

N#C/C(Br)=C1\CCNC1N  0
N#C/C(Br)=C(/C=N)CCN  40 ± 3
N=C=C(Br)C1=C(N)NCC1  71 ± 3
N=C=C(Br)C1=CCNC1N  98 ± 3
N#C[C@@H](Br)[C@@]12CCN1[C@@H]2N  131 ± 3
N=C=C(Br)[C@@]12CCN1[C@@H]2N  236 ± 3

S/N=C1\NC=C\C1=N\Br  0
S=NC1=NCC/C1=N\Br  93 ± 9
[S-]/N=C1\[NH+]=CC\C1=N\Br  103 ± 9
S=NC1=NCC/C1=N/Br  110 ± 9
S=NC1=[NH+]CC=C1[N-]Br  149 ± 9
C=C/C(=N/Br)C(=N)N=S  160 ± 9

CN[C@@]1(C)NO[C@@H](C)[C@H](C)N1  0
CN/C(C)=N/[C@@H](C)[C@H](C)ON  20 ± 3
C/N=C(\C)N[C@@H](C)[C@H](C)ON  27 ± 3

CC1(C)COBCB1O  0
CBC1(C)COCB1O  210 ± 3
CC1(C)BCOCB1O  221 ± 3
C=C(C)BCOCBO  312 ± 3

F[C+](F)[C@@H]1C[C@@H]1F  0
C=C[CH+]C(F)(F)F  4 ± 2
C=CC(F)[C+](F)F  59 ± 2

C[Si@@H]1CN[C@@H](N)CN1  0
CN[SiH](C)C/N=C/N  21 ± 2
C[SiH](CN)NCC=N  51 ± 2
C[Si@@H]1C[NH2+][C@@H](N)[CH-]N1  251 ± 2
C[SiH]1CN[C-](N)C[NH2+]1  321 ± 2